Loss of propene, calculated (gas phase, no zero-point energy; products apart; ±0.03 eV)

(barrier, reaction energy; eV)
C=CCC(O)N(C)CP>>C=CC.CN(C=O)CP  1.96  -0.18
C/C=N\BC(C)C>>B=NCC.C=CC  2.15  1.15
C=CCP(C)C(=C)C>>C=CC.C=PC(=C)C  1.91  1.11
CC(C)N(C)/C(F)=C(/N)Cl>>C/N=C(\F)C(N)Cl.C=CC  2.21  0.50
C=CCSCC(C)CC>>C=CC.CCC(C)C=S  1.80  0.89
CC(C)OC(=N)Cl>>C=CC.NC(=O)Cl  2.20  0.13